Computed reactions and barriers (electronic energies, gas phase; relative to the pair in contact; products in contact; closed-shell steps only; machine-learned potential)

[FH:4].[O-]C#[C:1][CH2:2][Cl:3]>>O=C=[CH:1][CH2:2][F:4].[Cl-:3]
broken C2-Cl3, H5-F4; formed C1-H5, C2-F4
Ea = 19.0 ± 0.4 kcal/mol, ΔE = -10.2 ± 0.4 kcal/mol

[FH:4].[O-][C:2]#[C:1][CH2:3]Cl>>[O-]/[C:2](=[CH:1]/[F:4])[CH2:3]Cl
broken C1-C3, H5-F4; formed C1-H5, C1-F4, C2-C3
Ea = 73.5 ± 2.0 kcal/mol, ΔE = +12.1 ± 0.4 kcal/mol

C=C[O-:2].COCC(=O)[CH3:1]>>C=C[OH:2].COCC([O-])=[CH2:1]
broken C1-H3; formed H3-O2
Ea = 8.7 ± 0.4 kcal/mol, ΔE = +5.8 ± 0.4 kcal/mol

C=C[O-:2].CO[CH2:1]C(C)=O>>C=C[OH:2].CO/[CH:1]=C(/C)[O-]
broken C1-H3; formed H3-O2
Ea = 13.4 ± 0.4 kcal/mol, ΔE = +11.8 ± 0.4 kcal/mol

CO[CH2:1]C(C)=[O:2].[O-][CH:4]=[CH2:3]>>CO/[CH:1]=C(\C)[O:2][CH2:3][CH2:4][O-]
broken C1-H5; formed O2-C3, H5-C4
Ea = 63.5 ± 0.4 kcal/mol, ΔE = +28.7 ± 0.4 kcal/mol

C=C[O-:3].CC(=O)C[O:1][CH3:2]>>C=C[O:3][CH3:2].CC(=O)C[O-:1]
broken O1-C2; formed C2-O3
Ea = 67.8 ± 0.4 kcal/mol, ΔE = +14.2 ± 0.4 kcal/mol

C=C[O-:2].COC[B:1](O)O>>C=C[O:2][B-:1](O)(O)COC
formed B1-O2
Ea = 14.5 ± 0.6 kcal/mol, ΔE = -4.2 ± 0.6 kcal/mol

C=C[O-:4].C[O:1][CH2:2]B(O)[OH:3]>>C=C[O:4][CH2:2]B(O)[O-:3].C[OH:1]
broken O1-C2, O3-H5; formed O1-H5, C2-O4
Ea = 36.9 ± 0.6 kcal/mol, ΔE = +7.7 ± 0.6 kcal/mol

OB(C[O:2][CH3:1])[OH:3].[O-]C=[CH2:4]>>O=C[CH2:4][CH3:1].OB(C[OH:2])[O-:3]
broken C1-O2, O3-H5; formed C1-C4, O2-H5
Ea = 48.6 ± 0.6 kcal/mol, ΔE = -10.0 ± 0.6 kcal/mol

C=C[O-:2].COCS(=O)(=O)[CH3:1]>>C=C[OH:2].COCS(=O)([O-])=[CH2:1]
broken C1-H3; formed H3-O2
Ea = 13.0 ± 0.7 kcal/mol, ΔE = +12.2 ± 0.7 kcal/mol

C=C[O-:3].COC[S:1](=O)(=O)[CH3:2]>>C=C[O:3][CH3:2].COC[S:1](=O)[O-]
broken S1-C2; formed C2-O3
Ea = 34.8 ± 0.7 kcal/mol, ΔE = +1.6 ± 0.7 kcal/mol

C=C[O-:3].CS(=O)(=O)[CH2:1][O:2]C>>C=C[O:3][CH2:1]S(C)(=O)=O.C[O-:2]
broken C1-O2; formed C1-O3
Ea = 43.0 ± 0.7 kcal/mol, ΔE = +36.0 ± 0.7 kcal/mol

C=C[O-:3].CS(=O)(=O)C[O:1][CH3:2]>>C=C[O:3][CH3:2].CS(=O)(=O)C[O-:1]
broken O1-C2; formed C2-O3
Ea = 70.6 ± 0.7 kcal/mol, ΔE = +8.4 ± 0.7 kcal/mol

C[C:4]#[O+].C[O:1]C[CH2:2][F:3]>>C[C:4](=O)[F:3].C[O+:1]1C[CH2:2]1
broken C2-F3; formed O1-C2, F3-C4
Ea = 13.9 ± 0.6 kcal/mol, ΔE = -4.1 ± 0.6 kcal/mol

CO[CH2:1][Br:2].C[C:3]#[O+]>>C[C:3](=O)[Br:2].C[O+]=[CH2:1]
broken C1-Br2; formed Br2-C3
Ea = 2.9 ± 0.5 kcal/mol, ΔE = +0.6 ± 0.5 kcal/mol

C[C:5]#[O+].OC([CH2:1][O:2][CH3:3])=[O:4]>>C[C:5](=O)[OH+:4]C(O)=[CH2:1].[O:2]=[CH2:3]
broken C1-O2, C3-H6; formed O4-H6, O4-C5
Ea = 76.9 ± 0.4 kcal/mol, ΔE = +18.7 ± 0.4 kcal/mol

COC[NH2:1].[NH4+:2]>>COC[NH3+:1].[NH3:2]
broken N2-H3; formed N1-H3
Ea = 2.2 ± 0.3 kcal/mol, ΔE = +0.6 ± 0.3 kcal/mol